Addition, calculated reaction energy (gas phase, no zero-point energy; relative to separate molecules; closed-shell steps only)

(reaction energy; kJ/mol)
- C=C(NF)OC.C=C(S)N(C)O → COC(C)(CC(=S)N(C)O)NF: -189 ± 4
- NN.O=C(Cl)CCCl → NNC(O)(Cl)CCCl: -50 ± 2
- C=C(Br)C(=O)S.C=C(C)C(=O)Cl → C=C(CC(C)(Br)C(=O)S)C(=O)Cl: -104 ± 4
- C#CCCC(=O)Cl.Cl → C#CCCC(O)(Cl)Cl: 1 ± 2
- C=CCCC(=O)Cl.[SiH4] → C=CCCC(Cl)O[SiH3]: -140 ± 2
- N#CSC1CO1.NC1=NCNO1 → N[C@]1(/N=C/S[C@@H]2CO2)N=CNO1: -16 ± 4
- C=COC.CC(=O)NCC(=O)Cl → COC(C)O/C(C)=N\CC(=O)Cl: -18 ± 4
- C#N.O=C(Cl)C[SiH3] → N=CO/C(Cl)=C/[SiH3]: 53 ± 2
- O=C(Cl)Cc1ccncc1.[SiH4] → O=C(Cl)CC1=CCN=CC1[SiH3]: 4 ± 3
- CC(C)(C)CC(=O)Cl.O=CO → CC(C)(C)/C=C(/Cl)OC(O)O: 95 ± 3
- C=CC(C)F.C=N/C(S)=C/C → C=C[C@](C)(F)[C@](S)(CC)N=C: -76 ± 3
- BO.CC(=O)NCC(=O)Cl → BOC(O)(Cl)CNC(C)=O: -25 ± 3
- COC(=O)CC(=O)Cl.S → COC(=O)CC(O)(S)Cl: -23 ± 3
- C1=CCC=C1.O=C(Cl)Cc1ccncc1 → O=C(Cl)Cc1ccnc(C2C=CCC2)c1: -96 ± 4
- C#N.O=C(Cl)Cc1cccs1 → C=NC1C=CS/C1=C/C(=O)Cl: 57 ± 3
- NCC(=O)Cl.Nc1ccccc1 → N=C1C=CC=C[C@H]1[C@@](O)(Cl)CN: 73 ± 4
- CN(S)C=O.OC#C/C=C\O → CN(S)COC(O)=C=C=CO: 55 ± 3
- O=C(Cl)CC1CC1.P → OC(P)(Cl)CC1CC1: -23 ± 2
- C=C/C=C/OC.NCCC(=O)Cl → CO/C=C/CCO/C(Cl)=C\CN: 35 ± 4
- CC/N=C\Cl.CNC(=N)OC → CCNC(Cl)/N=C(/NC)OC: -52 ± 3
- CC1COPC1.NCC1=CCS1 → C[C@H]1COP([C@@H]2CS[C@H]2CN)C1: -127 ± 4
- C#N.CS(=O)CC(=O)Cl → [CH2-][S+](CC(=O)Cl)OC=N: 61 ± 3
- CC1(N)CC1.COC/C=C\N → COCCC(N)NC1(C)CC1: -63 ± 3
- C=COC.N#Cc1ccc(CC(=O)Cl)cc1 → C=C(OC)C1C=C(C#N)CC=C1CC(=O)Cl: 18 ± 5
- C=CO.O=C(Cl)CC1CC1 → C[C@H](O)[C@H]1C[C@@H]1CC(=O)Cl: -105 ± 3